[1,3] hydrogen shift, calculated reaction energy and barrier (gas phase, no zero-point energy; closed-shell steps only; from a machine-learned potential, ±2 kJ/mol)

reaction energy, barrier in kJ/mol
C=CC[SiH2]C[N+](=O)[O-]>>C=CC[SiH2]/C=[N+](/[O-])O  48  257
C[C@@H]1CCC[C@]1(N)S>>C[C@@H]1CCC[C@]1([NH3+])[S-]  88  131
C[SiH2]C(=O)O>>C[SiH]=C(O)O  191  278
COC1=C(C)C(C)CC1>>C[OH+]C1=C(C)C(C)C[CH-]1  402  407